Calculated reaction energies (gas phase, no zero-point energy; reactants and products apart; ±0.8 kcal/mol)

Reactions of [C-]#[N+]N/C=C(\N)C#N
1. C#N.N#CC(=N)C=N; ΔE = -25 kcal/mol  (loss of hydrogen cyanide)
2. C#[N+][N-]/C=C(\N)C#N; ΔE = 6 kcal/mol  ([1,3] hydrogen shift)
Reactions of C/N=C1\CC1=S.C=CN(N)OC
1. C=NC1(CCN(N)OC)CC1=S; ΔE = -35 kcal/mol  (addition)
2. C=N[C@]1([C@@H](C)N(N)OC)CC1=S; ΔE = -34 kcal/mol  (addition)
3. C/N=C1C=C\1SCCN(N)OC; ΔE = -26 kcal/mol  (addition)
4. CON(N)CCN(C)C1=CC1=S; ΔE = -38 kcal/mol  (addition)
5. C=CN(N)OCN(C)C1=C(S)C1; ΔE = -20 kcal/mol  (addition)
Reactions of C/C=C(\F)O/C(C)=C\CC
1. C=C=CCC.CCC(=O)F; ΔE = 5 kcal/mol
2. C/C=C\[C@]1(C)O[C@]1(F)CC; ΔE = -1 kcal/mol
3. CC[C@H]1[C@@H](C)[C@@]2(F)O[C@@]12C; ΔE = 8 kcal/mol
4. CC#CF.CCCC(C)=O; ΔE = 36 kcal/mol
5. CC[C@]1(F)OC(C)=C[C@@H]1C; ΔE = -29 kcal/mol
Reactions of C/C=C/C1NN1.CC#CC#CO
1. CC#CC(=C=O)C(C)CC1NN1; ΔE = -51 kcal/mol  (addition)
2. CC#CC(=C=O)C(CC)C1NN1; ΔE = -51 kcal/mol  (addition)
3. CC1=C=C=C(O)[C@H](C)[C@H]1C1NN1; ΔE = -17 kcal/mol  ([4+2] cycloaddition)
4. CC1=C=C=C(O)[C@H](C2NN2)[C@H]1C; ΔE = -15 kcal/mol  ([4+2] cycloaddition)